Easiest reactions found, calculated (electronic energies, gas phase; products apart; closed-shell steps only; machine-learned potential)

# C=Cc1cnc[nH]1
- C=CC1=NCN=C1: ΔE = +0.66 ± 0.02 eV, barrier 2.23 ± 0.02 eV
- C=CC1C=NC=N1: ΔE = +0.96 ± 0.02 eV, barrier 2.32 ± 0.02 eV
- C/C=C1/C=NC=N1: ΔE = +0.47 ± 0.02 eV, barrier 2.41 ± 0.02 eV
- C1=NC2CC=C2N1: ΔE = +2.09 ± 0.02 eV, barrier 2.73 ± 0.02 eV

* * *

# OB(O)c1cnc[nH]1
- OB(O)C1C=NC=N1: ΔE = +0.84 ± 0.02 eV, barrier 2.42 ± 0.02 eV
- OB(O)C1=NCN=C1: ΔE = +0.84 ± 0.02 eV, barrier 2.45 ± 0.02 eV
- OB(O)C1C#[N+][CH-]N1: ΔE = +3.32 ± 0.02 eV, barrier 3.77 ± 0.02 eV

* * *

# c1ccc(Cc2cnc[nH]2)cc1
- C1=NC=NC1Cc1ccccc1: ΔE = +0.75 ± 0.04 eV, barrier 2.40 ± 0.04 eV
- C=C1C=NC=N1.c1ccccc1: ΔE = +1.68 ± 0.04 eV, barrier 3.49 ± 0.10 eV
- C1=NC/C(=C/c2ccccc2)N1: ΔE = +0.67 ± 0.04 eV, barrier 3.94 ± 0.04 eV